Calculated reactions, lowest barriers found (gas phase, electronic energies; products apart; from a machine-learned potential)

**C#CCC(C#N)CCCO**

| product | barrier (kcal/mol) | reaction energy (kcal/mol) | kind |
|---|---|---|---|
| C=C=CN=C=CCCCO | 54.6 ± 0.7 | 31.4 ± 0.7 | [3,3] sigmatropic shift |
| C#CCC(C#N)CC=C.O | 72.0 ± 0.7 | 12.8 ± 0.7 | loss of water |
| C#CCC(C#N)CC.C=O | 94.5 ± 0.7 | 17.9 ± 0.7 | loss of formaldehyde |
| C#C/C=N\C=C\CCCO | 95.8 ± 0.7 | 22.3 ± 0.7 |  |
| OCCCC1=C=NC=CC1 | 104.4 ± 2.2 | 27.9 ± 0.7 |  |